Calculated reactions (gas phase, electronic energies; from a machine-learned potential, ±0.7 kcal/mol)

reactant: C[C@@]([SiH3])(S)C[C@@H](O)C=C=N
product: C[C@@]1(S)C[C@@H](O)[C@H](C=N)[SiH2]1
barrier: 43.7 kcal/mol

reactant: C[C@@]([SiH3])(S)C[C@@H](O)C=C=N
product: C#CN.CC([SiH3])(S)CC=O
barrier: 45.7 kcal/mol

reactant: C[C@@]([SiH3])(S)C[C@@H](O)C=C=N
product: CC([SiH3])(S)C/C=C/C#N.O
barrier: 48.7 kcal/mol

reactant: C[C@@]([SiH3])(S)C[C@@H](O)C=C=N
product: C=C=N.CC([SiH3])(S)CC=O
barrier: 65.2 kcal/mol

reactant: C[C@@]([SiH3])(S)C[C@@H](O)C=C=N
product: C=C([SiH3])CC(O)C=C=N.S
barrier: 67.2 kcal/mol